Lowest calculated barriers found (gas phase, no zero-point energy; reactants and products apart; from a machine-learned potential)

product, barrier, reaction energy (kJ/mol)

COC1(NS)CCCC1=S
C=O.SNC1=C(S)CCC1	152 ± 3	57 ± 3  (loss of formaldehyde)
CO[C@]12CCC[C@@]1(S)SN2	186 ± 3	11 ± 3
C=CC(NS)(OC)C(=C)S	318 ± 9	112 ± 3
CCCC(=S)/C(=N\S)OC	418 ± 3	32 ± 3

C=NCC(C#CC)NC
C=NCC(C)=C=CNC	146 ± 3	1 ± 3  ([3,3] sigmatropic shift)
CC#CC1CNCN1C	209 ± 3	-38 ± 3
C=C=C1CNCC1NC	275 ± 3	-48 ± 3
C#CC.C=NC/C=N/C	309 ± 3	82 ± 3
C=N[C@H]1/C(=C/C)[C@@H]1NC	334 ± 9	27 ± 3
CNC1CN2CC(C)=C12	350 ± 3	108 ± 3

C=C(CCl)[NH+](C)[BH-]1CSC1=O
C=C(CCl)N(C)[BH-](C#[O+])CS	97 ± 3	19 ± 3
C[NH+]1[BH-]2CSCC1(CCl)C2=O	168 ± 3	-28 ± 3
C[NH+]1[BH-]2CSC2(O)C/C1=C\Cl	225 ± 3	30 ± 3

CN[C@]1(C)OC[C@]1(C)O
C/N=C(\C)C(C)(O)CO	112 ± 3	-55 ± 3
C=O.CN/C(C)=C(/C)O	140 ± 3	61 ± 3  (retro-[2+2] cycloaddition)
C=C1COC1(C)NC.O	317 ± 3	75 ± 3  (loss of water)

C=C=C([C@H](S)Cl)[C@@]1(Cl)CO1
C=C=C(C=S)C1(Cl)CO1.Cl	158 ± 3	44 ± 3  (loss of hydrogen chloride)
C=C=C([C@H](S)Cl)[C@H](Cl)C=O	218 ± 9	-83 ± 3
C=C/C(=C(/Cl)C=O)C(S)Cl	251 ± 9	-148 ± 3

CCP(CCF)C(C)CO
CC[PH]1(CCF)OCC1C	186 ± 3	71 ± 3
C=CP(CC)C(C)CO.F	251 ± 3	49 ± 3  (loss of hydrogen fluoride)
C=C(C)P(CC)CCF.O	303 ± 3	36 ± 3  (loss of water)
C=O.CCP(CC)CCF	375 ± 3	78 ± 3  (loss of formaldehyde)
C[C@@H](CO)[C@H](C)PCCF	520 ± 9	21 ± 3

CC1CC(N)=C1SN=O
C[C@H]1CC(=N)[C@@]12SN2O	109 ± 3	40 ± 3
C=C(N)/C(=C/C)SN=O	139 ± 3	-7 ± 3  (ring opening)
CC(CC(N)=C=S)N=O	223 ± 4	48 ± 3
CC(C)C(=C=N)SN=O	384 ± 3	20 ± 3

BOCNO.OCC(O)CS
OCC(CS)O[BH2-][OH+]CNO	90 ± 3	-22 ± 3  (addition)